Easiest reactions found, calculated (gas phase, no zero-point energy; reactants and products apart; closed-shell steps only; from a machine-learned potential)

reaction, reaction energy, barrier (kcal/mol)
O[C@@H]1C=C1[C@@H]1CS[Si@H]1F -> O[SiH](F)SCC=C1C=C1 | -22.5 ± 0.6 | 19.9 ± 0.6
O[C@@H]1C=C1[C@@H]1CS[Si@H]1F -> C=C(C=O)[C@@H]1CS[Si@H]1F | -40.4 ± 0.6 | 37.5 ± 0.7
O[C@@H]1C=C1[C@@H]1CS[Si@H]1F -> F[SiH]1SCC1=C1C=C1.O | 17.6 ± 0.6 | 62.1 ± 0.6
C=Nc1conc1C.O=C1C2OP12 -> CC1=NO[C@@H]2C1=NCO[C@@]21[C@@H]2OP21 | -16.9 ± 0.9 | 27.3 ± 0.9
C[C@@H]1O[C@@](C)(Cl)P1S -> C[C@@H]1O[C@](C)(S)P1Cl | -0.9 ± 0.6 | 24.3 ± 0.6
C[C@@H]1O[C@@](C)(Cl)P1S -> C=C1OC(C)P1S.Cl | 20.5 ± 0.6 | 38.3 ± 0.6
C[C@@H]1O[C@@](C)(Cl)P1S -> C/C=P\S.CC(=O)Cl | 2.7 ± 0.6 | 51.1 ± 0.6
C[C@@H]1O[C@@](C)(Cl)P1S -> C/C(Cl)=P\S.CC=O | 15.2 ± 0.6 | 51.6 ± 0.6
NCC(O)C(=O)NN -> NC[C@@H]1O[C@@]1(O)NN | 32.9 ± 0.6 | 51.9 ± 0.6
NCC(O)C(=O)NN -> NN.O=C1NCC1O | 35.4 ± 0.6 | 66.6 ± 0.6
NCC(O)C(=O)NN -> N/C=C/C(=O)NN.O | 8.6 ± 0.6 | 80.9 ± 0.6
NCC(O)C(=O)NN -> CN.NNC(=O)C=O | 24.0 ± 0.6 | 94.4 ± 0.6
C=C[C@@H](N)[C@H](C)CCC -> CCC[C@@H](C)[C@@H]1N[C@H]1C | 7.6 ± 0.6 | 83.9 ± 2.1
CCC1=C(C)C(N=N)C1 -> CCC1CC=C1C.N#N | -49.0 ± 0.6 | 18.4 ± 0.6
CCC1=C(C)C(N=N)C1 -> C=C(CC)/C(C)=C\N=N | -5.3 ± 0.6 | 42.7 ± 0.7
CCC1=C(C)C(N=N)C1 -> CCC1=C[C@@H]2N(N)[C@]12C | 31.7 ± 0.6 | 51.3 ± 0.6
C/N=C(\N)C(O)F -> C/N=C(\N)C=O.F | 10.4 ± 0.5 | 47.3 ± 0.5
C/N=C(\N)C(O)F -> CN/C(N)=C(\O)F | 20.3 ± 0.5 | 67.5 ± 0.5
CO[Si@@](C)(Cl)[C@@](C)(C#N)CS -> C=S.CO[Si](C)(Cl)C(C)=C=N | 46.9 ± 0.8 | 52.5 ± 0.8
CO[Si@@](C)(Cl)[C@@](C)(C#N)CS -> CO[Si@@](C)(Cl)[C@@]1(C)[C]NSC1 | 40.9 ± 0.8 | 61.8 ± 0.8
CO[Si@@](C)(Cl)[C@@](C)(C#N)CS -> C=S.CO[Si@@](C)(Cl)[C@@H](C)C#N | 26.9 ± 0.8 | 83.2 ± 0.8
CO[Si@@](C)(Cl)[C@@](C)(C#N)CS -> [CH2-][Si](Cl)(OC)[SH+]CC(C)C#N | 53.3 ± 0.8 | 104.4 ± 0.8